Isomers, calculated energies in kcal/mol (gas phase, electronic energies; best shapes found; from a machine-learned potential, ±0.6 kcal/mol)

C=C/C=C(/Cl)C(=O)OC ≈ C/C=C/C1(Cl)COC1=O < C/C=C\C1(Cl)COC1=O < COc1oc(C)cc1Cl < CC=C=C(Cl)C(=O)OC < CC#C/C(Cl)=C(\O)OC < C/C=C1\OC(OC)=C1Cl
0, 0, 2, 4, 14, 34, 43